Calculated barriers (electronic energies, gas phase; closed-shell steps only)

Start: COC1(Cl)CNN(F)O1

| product | barrier (kcal/mol) | kind |
|---|---|---|
| COC1(Cl)CN=NO1.F | 15 ± 1 | loss of hydrogen fluoride |
| COc1cnno1.Cl.F | 41 ± 1 |  |

* * *

Start: C#CB(C)C(=C)O

| product | barrier (kcal/mol) | kind |
|---|---|---|
| C=C1B(C)CC1=O | 55 ± 1 |  |
| C=C=BC.C=C=O | 58 ± 1 | loss of ketene |
| C#CB(C)C(C)=O | 62 ± 1 | [1,3] hydrogen shift |

* * *

Start: C=CONCC#CCN

| product | barrier (kcal/mol) | kind |
|---|---|---|
| CC=O.N=CC#CCN | 28 ± 1 | loss of acetaldehyde |
| C=N.NCC#CCC=O | 45 ± 2 |  |
| CCO/N=C/C#CCN | 70 ± 1 |  |
| C=C.NCC#CCN=O | 72 ± 1 | loss of ethylene |
| C#CCNOC=C.C=N | 75 ± 1 |  |